Addition, calculated (electronic energies, gas phase; relative to the pair in contact; closed-shell steps only; machine-learned potential)

barrier, reaction energy in kcal/mol
C=[NH2+].ClCc1ccco1 → NCC1C=CC(CCl)=[O+]1: 1.2 ± 0.6, -6.8 ± 0.6
C[C+](C)C.O=C(O)c1ccco1 → CC(C)(C)C1C=C[O+]=C1C(=O)O: 4.1 ± 0.5, -0.7 ± 0.5
O=Cc1ccccc1.[OH-] → [O-]C(O)c1ccccc1: 4.5 ± 0.4, -12.1 ± 0.4
C=[NH2+].OCc1ccco1 → NCC1C=CC(CO)=[O+]1: 7.5 ± 0.6, +3.6 ± 0.6
C[O-].c1coc(-c2cccs2)c1 → COC1C=CS[C-]1c1ccco1: 7.7 ± 0.8, +3.4 ± 0.8
C#CC=O.CC#[O+] → CC(=[OH+])C=C=C=O: 13.6 ± 0.3, -29.8 ± 0.3
OB(O)c1ccco1.[Cl-] → O[B-](O)(Cl)c1ccco1: 15.3 ± 0.6, +12.2 ± 0.6
C[O-].Cc1ccco1 → COC1C=C[C-](C)O1: 15.8 ± 0.4, +13.5 ± 2.0
[OH-].c1ccoc1 → OC1C=C[CH-]O1: 16.1 ± 0.2, +9.7 ± 0.2
C#Cc1ccco1.C=C[O-] → C=CO/C=[C-]\c1ccco1: 16.7 ± 0.4, +11.0 ± 0.5
O=Cc1ccco1.O=P([O-])(O)O → O=P([O-])(O)OC1C=CO/C1=C/O: 16.9 ± 0.8, +5.4 ± 0.8
C=C(C)c1ccco1.[CH2-]C#N → [CH2-]C(C)(CC#N)c1ccco1: 17.4 ± 0.8, +10.5 ± 0.8
O=Cc1ccco1.[C-]#N → N#CC1C=C/C(=C/[O-])O1: 17.5 ± 0.7, +6.1 ± 0.6
Brc1ccco1.C[O-] → COC1C=C(Br)O[CH-]1: 24.7 ± 0.6, +24.3 ± 0.6
CC#[O+].CC(=O)C=O → C=C(C=O)OC(C)=[OH+]: 26.1 ± 0.3, -11.2 ± 0.3
CS(=O)(=O)c1ccco1.[CH2-]C#N → CS(=O)([O-])(CC#N)c1ccco1: 26.6 ± 0.8, +14.5 ± 0.8
CC(=O)OC=O.[CH2-]C#N → C#C[N-]C(C)(O)OC=O: 36.7 ± 0.6, +18.6 ± 0.6
C[Si](C)(C)C=O.[BH4-] → [BH3-]C(O)[Si](C)(C)C: 37.1 ± 0.6, -21.0 ± 0.5
N#Cc1ccco1.O=P([O-])(O)O → N#CC1(OP(=O)([O-])O)CC=CO1: 37.6 ± 0.8, +5.0 ± 0.8
C#CCc1ccco1.CC#[O+] → C=C=[O+]/C=C/Cc1ccco1: 40.3 ± 0.5, +19.4 ± 0.5
COCC=O.C[S-] → CO[CH-]C(O)SC: 46.9 ± 0.5, +34.6 ± 0.5
C=C(C)C=O.[Br-] → C=C([CH2-])C(O)Br: 54.0 ± 0.5, +53.0 ± 0.5
O=C[SiH3].[Cl-] → OC([SiH2-])Cl: 55.5 ± 0.3, +32.8 ± 0.3
NCC=O.[C-]#N → N#CO[CH-]CN: 64.5 ± 0.4, +43.2 ± 0.4
CC(=O)C=O.[Cl-] → C/C([O-])=C(/O)Cl: 80.5 ± 0.5, +33.5 ± 0.4